Easiest reactions found, calculated (electronic energies, gas phase; relative to separate molecules; closed-shell steps only; ±4 kJ/mol)

Reactant: C/C=C/C#CCl.NC(N)C1CC1
Product: CC[C@@H](C#CCl)N[C@H](N)C1CC1
Reaction energy: -56 kJ/mol
Barrier: 250 kJ/mol